Calculated reaction energies (electronic energies, gas phase; reactants and products apart; closed-shell steps only; ±3 kJ/mol)

BO.C[Si](C)(Cl)CN
- C[Si](Cl)(CN)CBO.[H][H]: ΔE = -7 kJ/mol
- BO[Si](C)(C)Cl.CN: ΔE = -108 kJ/mol
- BO[Si](C)(Cl)CN.C: ΔE = -105 kJ/mol

---

BO.C[Si](C)(Cl)CO
- C[Si](C)(Cl)COBO.[H][H]: ΔE = -120 kJ/mol
- C[SiH](C)CO.OBCl: ΔE = 18 kJ/mol
- BO[Si](C)(C)CO.Cl: ΔE = 13 kJ/mol
- C[Si](C)(Cl)C(O)BO.[H][H]: ΔE = -15 kJ/mol
- BO[Si](C)(C)Cl.CO: ΔE = -113 kJ/mol

---

BO.C[Si](C)(Cl)Cc1cccs1
- C[Si](C)(Cl)CC1(BO)CC=CS1: ΔE = -48 kJ/mol
- C[Si](C)(Cl)CC1=CC(BO)CS1: ΔE = -57 kJ/mol
- C[Si](C)(Cl)C[C@H]1C=C[C@H](BO)S1: ΔE = -47 kJ/mol
- C[Si](C)(Cl)CC1(BO)C=CCS1: ΔE = -49 kJ/mol
- BOC1(C[Si](C)(C)Cl)CC=CS1: ΔE = 33 kJ/mol
- BO[C@H]1C=C[C@H](C[Si](C)(C)Cl)S1: ΔE = 41 kJ/mol

---

C[Si](C)(Cl)CB(O)O.NO
- C.C[Si](Cl)(CB(O)O)ON: ΔE = -93 kJ/mol
- C.C[Si](Cl)(CB(O)O)NO: ΔE = -41 kJ/mol

---

C[Si](C)(Cl)CCF.NO
- CCF.C[Si](C)(Cl)ON: ΔE = -105 kJ/mol

---

CC(=O)NC[Si](C)(C)Cl.NO
- CC(O)(NC[Si](C)(C)Cl)ON: ΔE = 23 kJ/mol